Computed reactant, transition state and product (gas phase, no zero-point energy; ±3 kJ/mol)

CN1C[C@@H]2O[C@H]1[C@H]2P → C[N+]1=C[C@@H](P)[C@@H]([O-])C1 (ring opening)

18
reactant, positions in Å
C 0.593 -2.056 1.179
N 0.811 -0.717 0.651
C -0.007 0.320 1.348
C -0.755 0.856 0.126
O -1.169 -0.390 -0.515
C 0.278 -0.548 -0.690
C 0.378 0.969 -0.915
P -0.034 1.564 -2.609
H 0.972 -2.100 2.199
H -0.465 -2.341 1.184
H 1.153 -2.773 0.581
H -0.688 -0.130 2.070
H 0.616 1.066 1.840
H -1.546 1.590 0.245
H 0.569 -1.312 -1.402
H 1.315 1.418 -0.584
H -1.409 1.253 -2.592
H -0.232 2.917 -2.252

18
transition state, 82 kJ/mol above the reactant
C 0.918 -2.068 1.060
N 0.693 -0.713 0.606
C -0.181 0.202 1.371
C -1.019 0.759 0.187
O -1.669 -0.262 -0.446
C 0.577 -0.398 -0.656
C 0.096 1.016 -0.842
P -0.651 1.268 -2.525
H 1.433 -2.054 2.017
H -0.045 -2.568 1.166
H 1.527 -2.598 0.332
H -0.778 -0.384 2.067
H 0.410 0.952 1.898
H -1.636 1.614 0.493
H 0.982 -1.054 -1.416
H 0.893 1.733 -0.606
H -1.812 1.935 -2.093
H 0.047 2.469 -2.816

18
product, 51 kJ/mol relative to the reactant
C 1.118 -2.016 0.938
N 0.592 -0.720 0.558
C -0.399 -0.011 1.378
C -1.133 0.873 0.325
O -2.118 0.215 -0.269
C 0.830 -0.112 -0.555
C 0.002 1.079 -0.750
P -0.917 0.860 -2.379
H 1.591 -1.942 1.915
H 0.290 -2.719 0.992
H 1.840 -2.349 0.199
H -1.085 -0.731 1.819
H 0.136 0.546 2.150
H -1.388 1.846 0.790
H 1.518 -0.555 -1.266
H 0.575 2.004 -0.685
H -1.738 1.993 -2.248
H 0.073 1.586 -3.120

Bond lengths, start to saddle to product (Å; atoms in order): O5–C6 1.47, 2.26, 2.98


C=CCC(S)(CC)C(=S)OC → C=CC[C@]1(CC)S[C@]1(S)OC

25
reactant, positions in Å
C -1.445 -2.294 1.792
C -1.343 -1.079 1.258
C -0.192 -0.153 1.499
C 0.578 0.199 0.203
S 1.853 1.394 0.761
C 1.198 -1.077 -0.381
C 2.330 -0.919 -1.388
C -0.366 0.923 -0.753
S -0.596 0.559 -2.328
O -1.013 1.891 -0.112
C -1.918 2.707 -0.856
H -2.303 -2.923 1.601
H -0.671 -2.689 2.439
H -2.137 -0.716 0.613
H -0.550 0.771 1.953
H 0.517 -0.614 2.189
H 2.455 1.556 -0.424
H 1.568 -1.653 0.470
H 0.387 -1.655 -0.825
H 3.224 -0.517 -0.915
H 2.586 -1.896 -1.797
H 2.047 -0.276 -2.218
H -2.318 3.412 -0.135
H -2.707 2.097 -1.290
H -1.387 3.220 -1.654

25
transition state, 145 kJ/mol above the reactant
C -1.144 -1.972 2.359
C -1.148 -0.862 1.623
C 0.007 0.091 1.539
C 0.614 0.211 0.130
S 1.901 1.523 0.139
C 1.042 -1.182 -0.375
C 2.185 -1.285 -1.372
C -0.228 1.034 -0.768
S 0.227 1.327 -2.411
O -1.368 1.457 -0.291
C -2.099 2.467 -1.009
H -2.002 -2.627 2.399
H -0.279 -2.250 2.948
H -2.034 -0.613 1.047
H -0.294 1.083 1.876
H 0.809 -0.245 2.195
H 1.535 1.394 -1.724
H 1.321 -1.739 0.521
H 0.151 -1.679 -0.769
H 3.067 -0.766 -1.000
H 2.439 -2.336 -1.509
H 1.930 -0.876 -2.346
H -2.875 2.790 -0.326
H -2.532 2.040 -1.909
H -1.431 3.286 -1.264

25
product, 49 kJ/mol relative to the reactant
C -1.392 -2.151 2.206
C -1.331 -1.013 1.517
C -0.157 -0.080 1.534
C 0.466 0.042 0.149
S 1.382 1.623 -0.136
C 1.066 -1.264 -0.366
C 2.396 -1.173 -1.097
C -0.196 0.996 -0.784
S -0.312 0.638 -2.559
O -1.363 1.556 -0.313
C -1.575 2.899 -0.729
H -2.265 -2.786 2.169
H -0.571 -2.470 2.836
H -2.166 -0.713 0.895
H -0.470 0.905 1.870
H 0.606 -0.450 2.220
H 0.878 1.139 -2.894
H 1.185 -1.917 0.500
H 0.321 -1.740 -1.007
H 3.154 -0.711 -0.467
H 2.736 -2.174 -1.365
H 2.319 -0.586 -2.008
H -2.523 3.203 -0.299
H -1.620 2.964 -1.816
H -0.771 3.534 -0.353

Changing bonds at start, saddle and product (Å; atoms numbered as listed): S5–H17 1.34, 1.90, 2.84; S5–C8 2.73, 2.36, 1.82; S9–H17 3.73, 1.48, 1.33